Loss of methanol, calculated barrier and reaction energy (gas phase, electronic energies; products apart; closed-shell steps only; machine-learned potential, ±3 kJ/mol)

(barrier, reaction energy; kJ/mol)
COC(O)(O)C(C)(Cl)CS | CC(Cl)(CS)C(=O)O.CO | 163 | 14
CO[C@@]1(N)NCCN[C@@H]1C | CC1NCCNC1=N.CO | 187 | 53
C/N=C(/NCCCl)OC | CN=C=NCCCl.CO | 225 | 89
COC(C)(N)C(=O)F | CC(=N)C(=O)F.CO | 236 | 63
CC#C[C@@](F)(CC)[C@@H](N)OC | CC#CC(F)(C=N)CC.CO | 258 | 76
NC(=C=O)CO | CO.N=C=C=O | 549 | 180